Calculated reaction path (gas phase, no zero-point energy; machine-learned potential, ±0.5 kcal/mol)

C=C=N/C=N\OC → C1=NC=NOCC1

Reactant (Å):
C 0.46 -1.91 -1.86
C -0.25 -1.70 -0.79
N -1.00 -1.59 0.17
C -0.68 -0.92 1.36
N -0.29 0.29 1.48
O -0.09 0.90 0.25
C 0.27 2.25 0.48
H 1.02 -2.83 -1.97
H 0.50 -1.16 -2.63
H -0.88 -1.45 2.28
H 1.22 2.31 1.02
H -0.50 2.77 1.04
H 0.38 2.70 -0.51

Transition state (Å), 47 kcal/mol above it:
C -0.67 -0.98 -1.79
C -0.64 -0.52 -0.53
N -0.59 -1.11 0.66
C 0.41 -0.88 1.50
N 1.48 -0.10 1.48
O 1.43 0.95 0.54
C 0.31 1.57 0.34
H -0.56 -2.04 -1.97
H -0.80 -0.31 -2.62
H 0.43 -1.51 2.39
H -0.45 1.52 1.11
H -0.61 0.66 -0.49
H 0.41 2.43 -0.30

Product (Å), at -20 kcal/mol:
C -0.37 0.43 -1.07
C -1.24 -0.51 -0.30
N -1.07 -1.05 0.85
C 0.07 -0.93 1.65
N 1.31 -0.73 1.39
O 1.60 -0.39 0.06
C 0.91 0.79 -0.35
H -0.14 -0.05 -2.02
H -0.95 1.32 -1.31
H -0.11 -1.16 2.69
H 0.72 1.41 0.52
H -2.17 -0.79 -0.79
H 1.58 1.32 -1.01

Changing bonds at start, saddle and product (Å; atoms numbered as listed): C7–H12 1.09, 1.54, 3.48; C1–C7 4.78, 3.46, 1.51; C2–H12 4.84, 1.19, 1.09